Calculated relative energies of isomers, kcal/mol (gas phase, electronic energies; best shapes found; machine-learned potential, ±0.7 kcal/mol)

C=NC(=S)N(C)N < C=N/C(=N\N)SC < C/N=C(\N=N)SC < CSC1=NCN1N
0, 4, 14, 17

C/C(CF)=C1/CCO1 < CC(=C=CCO)CF < C[C@@]1(CF)[C@H]2CO[C@H]21
0, 8, 19

C=C1CCCC1(CCl)SC < C=C(CCC)/C(=C\Cl)SC < CCCC1(CC)S/C1=C/Cl ≈ CCCC1=C(SC)C(Cl)C1 < C=C1C[C@H](C)[C@@]1(CCl)SC < C=[S+][C-](CCl)C(=C)CCC
0, 17, 18, 18, 20, 44

C=NC(=C=C(C)OC)C(O)O < CC/N=C(\C#COC)C(O)O < C/N=C(\C1=C(OC)C1)C(O)O
0, 6, 15